Lowest calculated barriers found (electronic energies, gas phase; reactants and products apart; closed-shell steps only)

**C#CC(=O)C1=C(N)CCC1**
→ C#C/C(O)=C1\CCCC1=N: activation energy 10 ± 1 kcal/mol, ΔE 5 ± 1 kcal/mol  ([1,5] hydrogen shift)
→ C=C=C(O)C1=CCCC1=N: activation energy 55 ± 1 kcal/mol, ΔE 10 ± 1 kcal/mol
→ C=C1C(=O)C12CCCC2=N: activation energy 61 ± 1 kcal/mol, ΔE 26 ± 1 kcal/mol
→ [NH2+]=C1CCCC12C=C=C2[O-]: activation energy 66 ± 1 kcal/mol, ΔE 66 ± 1 kcal/mol  (ring closure (ring of 4))
→ C#CC(=O)C(=C=N)CCC: activation energy 101 ± 1 kcal/mol, ΔE 30 ± 1 kcal/mol
**C#CC/C(O)=C(/CS)N=O**
→ C#C/C=C(O)/C(CS)=N\O: activation energy 21 ± 1 kcal/mol, ΔE -13 ± 1 kcal/mol  ([1,5] hydrogen shift)
→ C=C=C.O=C=C(CS)N=O: activation energy 42 ± 1 kcal/mol, ΔE 22 ± 1 kcal/mol
→ C#CCC(O)=C=NO.C=S: activation energy 54 ± 1 kcal/mol, ΔE 44 ± 1 kcal/mol
→ C#C/C=C(\O)C(=C)N=O.S: activation energy 57 ± 1 kcal/mol, ΔE 22 ± 1 kcal/mol  (loss of hydrogen sulfide)
**N#CC1(CO)CSCO1**
→ C=O.N=C=C1CSCO1: activation energy 58 ± 1 kcal/mol, ΔE 53 ± 1 kcal/mol  (loss of formaldehyde)
→ N#CC1(O)COCSC1: activation energy 64 ± 1 kcal/mol, ΔE -2 ± 1 kcal/mol
→ N=C=C(CO)CSC=O: activation energy 68 ± 1 kcal/mol, ΔE 17 ± 1 kcal/mol
→ N#C/C(=C/O)CSCO: activation energy 70 ± 1 kcal/mol, ΔE 3 ± 1 kcal/mol
→ N#C/C(=C\SCO)CO: activation energy 77 ± 1 kcal/mol, ΔE 8 ± 1 kcal/mol
→ N=C1OCC12CSCO2: activation energy 82 ± 1 kcal/mol, ΔE 12 ± 1 kcal/mol
**N=CCC(F)F.OC1=C(F)CN1**
→ N[C@@H](CC(F)F)[C@@]1(F)CNC1=O: activation energy 6 ± 1 kcal/mol, ΔE -58 ± 1 kcal/mol  (addition)
→ N[C@@H](CC(F)F)[C@]1(F)CN=C1O: activation energy 17 ± 1 kcal/mol, ΔE -43 ± 1 kcal/mol  (addition)
→ N[C@@H](CC(F)F)[C@@]1(F)CN=C1O: activation energy 18 ± 1 kcal/mol, ΔE -44 ± 1 kcal/mol  (addition)
→ OC1=NCC1(F)NCCC(F)F: activation energy 26 ± 1 kcal/mol, ΔE -40 ± 1 kcal/mol  (addition)
→ O=C1NCC1(F)NCCC(F)F: activation energy 30 ± 1 kcal/mol, ΔE -56 ± 1 kcal/mol  (addition)
**C[C@@H](CN)[C@H](N)O**
→ CC(C=O)CN.N: activation energy 43 ± 1 kcal/mol, ΔE 10 ± 1 kcal/mol  (loss of ammonia)
→ CC(C=N)CN.O: activation energy 53 ± 1 kcal/mol, ΔE 14 ± 1 kcal/mol  (loss of water)
**C[C@@](O)(/C(F)=N/C#N)[C@@H](N)F**
→ CC(O)(C=N)/C(F)=N/C#N.F: activation energy 52 ± 1 kcal/mol, ΔE 16 ± 1 kcal/mol  (loss of hydrogen fluoride)
→ CC(=O)C(N)F.F.[C-]#[N+]C#N: activation energy 60 ± 1 kcal/mol, ΔE 45 ± 1 kcal/mol
→ C=C(/C(F)=N/C#N)C(N)F.O: activation energy 82 ± 1 kcal/mol, ΔE 17 ± 1 kcal/mol  (loss of water)
→ CC(/C(F)=N/C#N)=C(/N)F.O: activation energy 85 ± 1 kcal/mol, ΔE 3 ± 1 kcal/mol  (loss of water)
→ CC(=O)/C(F)=N/C#N.NCF: activation energy 101 ± 1 kcal/mol, ΔE 19 ± 1 kcal/mol
**CC[C@@H]1NCC[C@@H]1C**
→ C[CH-][C@@H]1[NH2+]CC[C@@H]1C: activation energy 74 ± 1 kcal/mol, ΔE 72 ± 1 kcal/mol  ([1,3] hydrogen shift)
→ CC/C=N\CCCC: activation energy 105 ± 1 kcal/mol, ΔE 12 ± 1 kcal/mol
→ C=CC(CC)NCC: activation energy 110 ± 1 kcal/mol, ΔE 16 ± 1 kcal/mol
**CC1(N)C=CN1.CC1NC(=O)O1**
→ C[C@@H]1N[C@@](O)([C@@H]2C=N[C@@]2(C)N)O1: activation energy 42 ± 1 kcal/mol, ΔE -4 ± 1 kcal/mol  (addition)
**FC1C(Cl)=C1SCCl**
→ F/C=C(\Cl)C(=S)CCl: activation energy 70 ± 2 kcal/mol, ΔE -27 ± 1 kcal/mol
→ FCCl.S=C1C=C1Cl: activation energy 86 ± 1 kcal/mol, ΔE 18 ± 1 kcal/mol
**C#CC#CC=S.CC(O)/C=C/N**
→ C#CC1=C=CS[C@@H](N)[C@@H]1[C@@H](C)O: activation energy 18 ± 1 kcal/mol, ΔE -19 ± 1 kcal/mol  ([4+2] cycloaddition)
**CC(S)(C=S)C1=CC1**
→ C[C@@]1(C2=CC2)S[C@H]1S: activation energy 32 ± 1 kcal/mol, ΔE -3 ± 1 kcal/mol
→ CC(C=S)=C1C=C1.S: activation energy 45 ± 2 kcal/mol, ΔE 13 ± 1 kcal/mol  (loss of hydrogen sulfide)
**C/N=C(/N)C=N**
→ C=N/C(N)=C\N: activation energy 39 ± 1 kcal/mol, ΔE 7 ± 1 kcal/mol  ([1,5] hydrogen shift)
→ CNC(=N)C=N: activation energy 49 ± 1 kcal/mol, ΔE -5 ± 1 kcal/mol  ([1,3] hydrogen shift)